Calculated start, saddle point and product (gas phase, electronic energies; ±0.6 kcal/mol)

BrC1=C2CC2CN1 → N=C(Br)[C@@]12C[C@@H]1C2 ([1,3] shift of a group)

Reactant (Å):
Br -2.2 2.0 1.3
C -0.7 1.1 0.5
C -0.4 0.9 -0.8
C -0.8 -0.4 -1.5
C 0.6 -0.3 -0.8
C 0.9 -0.6 0.7
N 0.1 0.4 1.4
H -1.5 -1.0 -1.0
H -0.8 -0.5 -2.5
H 1.4 -0.2 -1.5
H 0.6 -1.6 1.0
H 2.0 -0.4 0.8
H 0.3 0.7 2.3

Transition state (Å), 32.5 kcal/mol above it:
Br -2.1 2.2 1.1
C -0.7 1.0 0.7
C -0.5 0.7 -0.6
C -0.8 -0.5 -1.4
C 0.7 -0.3 -0.9
C 1.0 -0.8 0.4
N 0.1 0.6 1.7
H -1.3 -1.3 -1.1
H -0.8 -0.3 -2.5
H 1.5 0.1 -1.5
H 0.3 -1.5 0.9
H 2.0 -0.9 0.8
H 0.2 1.2 2.5

Product (Å), at -19.6 kcal/mol:
Br -1.5 2.3 0.3
C -0.3 1.0 1.0
C -0.3 -0.2 0.2
C -1.0 -0.6 -1.1
C 0.5 -0.3 -1.1
C 0.9 -1.2 0.0
N 0.4 1.1 2.0
H -1.4 -1.6 -1.2
H -1.6 0.2 -1.5
H 1.0 0.5 -1.6
H 0.7 -2.2 0.0
H 1.8 -0.9 0.5
H 0.3 2.0 2.5

Changing bonds at start, saddle and product (Å; atoms numbered as listed): C6–N7 1.48, 2.15, 3.07; C3–C6 2.44, 2.33, 1.50


CO[C@@H]1C(C)=NCO[C@@H]1S → COC(C=S)/C(C)=N\CO

Reactant (Å):
C 0.9 0.6 2.5
O -0.2 0.2 1.6
C 0.1 0.5 0.2
C -1.1 0.3 -0.6
C -2.4 0.8 0.1
N -1.2 -0.2 -1.7
C 0.0 -0.6 -2.3
O 1.2 -0.3 -1.7
C 1.2 -0.4 -0.3
S 0.9 -2.1 0.2
H 1.3 1.6 2.3
H 1.7 -0.1 2.3
H 0.5 0.5 3.5
H 0.5 1.5 0.1
H -2.3 1.9 0.4
H -2.6 0.3 1.0
H -3.2 0.8 -0.6
H 0.1 -0.2 -3.4
H -0.1 -1.7 -2.4
H 2.2 -0.1 0.0
H 2.0 -2.6 -0.4

Transition state (Å), 42.7 kcal/mol above it:
C 1.0 1.1 2.3
O -0.2 0.7 1.5
C 0.1 0.4 0.2
C -1.1 0.0 -0.5
C -2.4 0.1 0.2
N -1.1 -0.4 -1.7
C 0.2 -0.4 -2.3
O 1.2 -1.0 -1.5
C 1.2 -0.6 0.0
S 0.9 -2.2 0.7
H 1.5 2.0 1.8
H 1.7 0.3 2.4
H 0.6 1.5 3.2
H 0.5 1.4 -0.3
H -2.6 1.1 0.6
H -2.4 -0.6 1.1
H -3.2 -0.2 -0.5
H 0.6 0.6 -2.6
H 0.2 -1.1 -3.2
H 2.2 -0.2 0.2
H 1.0 -2.1 -1.0

Product (Å), at 17.0 kcal/mol:
C 0.7 1.7 2.1
O -0.3 0.9 1.5
C 0.2 0.2 0.4
C -1.0 -0.3 -0.4
C -2.2 -0.7 0.4
N -1.0 -0.3 -1.7
C 0.2 0.1 -2.5
O 1.3 -0.7 -2.3
C 1.0 -1.1 0.8
S 1.0 -1.8 2.3
H 1.2 2.4 1.4
H 1.5 1.1 2.6
H 0.2 2.3 2.9
H 0.9 0.8 -0.2
H -2.6 0.2 0.9
H -1.9 -1.4 1.1
H -2.9 -1.1 -0.3
H 0.5 1.1 -2.2
H -0.1 0.1 -3.5
H 1.6 -1.5 0.0
H 1.1 -1.5 -2.7

Changing bonds at start, saddle and product (Å; atoms numbered as listed): O8–C9 1.40, 1.53, 3.13; S10–H21 1.34, 1.77, 4.97; O8–H21 2.80, 1.14, 0.96